Calculated reactions, lowest barriers found (electronic energies, gas phase; products apart; machine-learned potential, ±1.4 kJ/mol)

reaction, barrier, reaction energy (kJ/mol)
C=C(O)C(=O)C#CO -> C=C(O)C(O)=C=C=O | 151 | -59
C=C(O)C(=O)C#CO -> O=C1CC(O)=C=C1O | 217 | -11
C=C(O)C(=O)C#CO -> C#CO.C=C=O.[C-]#[O+] | 227 | 116
C=C(O)C(=O)C#CO -> C=C(O)C(=O)C=C=O | 281 | -134
C=C(O)C(=O)C#CO -> CC(=O)C(=O)C#CO | 288 | -12
C=C(O)C(=O)C#CO -> C=C1O/C(=C/O)C1=O | 329 | -21